Computed reactions and their energies (electronic energies, gas phase; relative to separate molecules; products apart, ions in contact)

Reactant: BC.CP(C)C1=CC1
Product: CB/C=C(\C)P(C)C
Reaction energy: -284 ± 2 kJ/mol

---

Reactant: C1=CC1.NN
Product: N[NH2+]C1[CH-]C1
Reaction energy: 93 ± 2 kJ/mol

---

Reactant: C#COC1(C)C[SiH2]1
Product: C=C(C)[SiH2]C=C=O
Reaction energy: -286 ± 2 kJ/mol

Reactant: C#COC1(C)C[SiH2]1
Product: C=C=O.CC1=C[SiH2]1
Reaction energy: -72 ± 2 kJ/mol

Reactant: C#COC1(C)C[SiH2]1
Product: C=C1C[SiH2]1.C=C=O
Reaction energy: -45 ± 2 kJ/mol

Reactant: C#COC1(C)C[SiH2]1
Product: C=C(C)[SiH-]CC#[O+]
Reaction energy: -100 ± 2 kJ/mol

Reactant: C#COC1(C)C[SiH2]1
Product: CC(=[SiH2])CC=C=O
Reaction energy: -128 ± 2 kJ/mol

---

Reactant: Fc1ccc(C2=CC2)cc1.c1cc[nH]c1
Product: Fc1ccc([C@H]2C[C@@H]2[C@@H]2C=CN=C2)cc1
Reaction energy: -116 ± 4 kJ/mol

---

Reactant: BC.C1=CC1
Product: CB/C=C\C
Reaction energy: -302 ± 1 kJ/mol

Reactant: BC.C1=CC1
Product: CBC1C=C1.[H][H]
Reaction energy: -6 ± 1 kJ/mol

---

Reactant: CC(C)[C@]1(C)CN[C@H]1O
Product: CC(C)C(C)(C=O)CN
Reaction energy: -35 ± 3 kJ/mol

---

Reactant: SC1=CC1.[SiH4]
Product: [SiH3][C@H]1C[C@@H]1S
Reaction energy: -228 ± 1 kJ/mol

Reactant: SC1=CC1.[SiH4]
Product: [SiH3]C1(S)CC1
Reaction energy: -230 ± 1 kJ/mol

Reactant: SC1=CC1.[SiH4]
Product: [H][H].[SiH3]SC1=CC1
Reaction energy: -39 ± 1 kJ/mol

---

Reactant: C#COC(C)=O.[CH2-][S+](C)C
Product: C#C[O-].CC(=O)C[S+](C)C
Reaction energy: -123 ± 3 kJ/mol

Reactant: C#COC(C)=O.[CH2-][S+](C)C
Product: CC(=O)O/[C-]=C/C[S+](C)C
Reaction energy: -114 ± 3 kJ/mol

Reactant: C#COC(C)=O.[CH2-][S+](C)C
Product: [CH2-][S+](C)/C=C(\C)OC(C)=O
Reaction energy: -212 ± 3 kJ/mol